Calculated reactions (gas phase, no zero-point energy; closed-shell steps only; machine-learned potential)

C=C/C(C)=C(\CC)[S+]1[BH2-]N1C
  CC1=C([S+]2[BH2-]N2C)CCC1C   activation energy 95.4 ± 0.8 kcal/mol

* * *

CCC1(Cl)CCS1
  CCC1=CCS1.Cl   activation energy 39.8 ± 0.5 kcal/mol  (loss of hydrogen chloride)
  C=C(Cl)CC.C=S   activation energy 52.9 ± 2.1 kcal/mol  (retro-[2+2] cycloaddition)
  C=C.CCC(=S)Cl   activation energy 68.9 ± 2.1 kcal/mol  (retro-[2+2] cycloaddition)

* * *

CC(C)=C(OC#N)C(Cl)CN
  C=C(C)/C(=C/CN)OC#N.Cl   activation energy 42.9 ± 0.8 kcal/mol  (loss of hydrogen chloride)
  CC(C)=C=C(Cl)CN.N=C=O   activation energy 47.2 ± 0.8 kcal/mol  (loss of isocyanic acid)
  C=N.CC(C)/C(=C/Cl)OC#N   activation energy 57.5 ± 0.8 kcal/mol
  C#N.C=C(C)C(=O)C(Cl)CN   activation energy 57.9 ± 0.8 kcal/mol  (loss of hydrogen cyanide)
  C=N.CC(C)/C(=C\Cl)OC#N   activation energy 59.2 ± 0.8 kcal/mol
  CC(C)(C#N)C(=O)C(Cl)CN   activation energy 65.3 ± 0.8 kcal/mol  ([1,3] shift of a group)
  CC(C)=C1O[C]NC1(Cl)CN   activation energy 72.4 ± 0.8 kcal/mol

* * *

CC1=C(Br)CCC=C1
  CC1=CC=CCC1Br   activation energy 44.9 ± 0.6 kcal/mol  ([1,5] hydrogen shift)
  CC1=CCCC=C1Br   activation energy 47.4 ± 0.6 kcal/mol  ([1,5] hydrogen shift)
  CC1=C[C@H]2C[C@H]2[C@H]1Br   activation energy 71.3 ± 0.6 kcal/mol
  C[C@]12C[C@H]1CC=C2Br   activation energy 78.6 ± 0.6 kcal/mol